Substitution at carbon: 15 computed examples (gas phase, no zero-point energy; relative to the pair in contact; products in contact; closed-shell steps only; from a machine-learned potential)

(reaction energy, barrier; kcal/mol)
C=[O+]C.CC(=C=O)CO | C=O.C[OH+]CC(C)=C=O | -8.7 ± 0.4 | 14.2 ± 0.4
C=[N+]([O-])[O-].CC(S)Cl | CC(S)C[N+](=O)[O-].[Cl-] | -35.0 ± 0.6 | 24.0 ± 0.6
COC(C)=C=O.[Cl-] | CC([O-])=C=O.CCl | 24.2 ± 0.5 | 32.9 ± 0.5
CSCC=C=O.[Br-] | CBr.O=C=CC[S-] | 36.1 ± 0.6 | 40.5 ± 0.5
C=[N+]([O-])[O-].CC(S)Cl | CC(Cl)C[N+](=O)[O-].[SH-] | -5.4 ± 0.6 | 44.1 ± 0.6
N.[C-]#CBr | [Br-].[C-]#C[NH3+] | -19.6 ± 0.3 | 47.3 ± 0.3
C=[O+]C.CC(=C=O)c1ccco1 | C=O.CC(=C=O)c1ccc[o+]1C | 9.8 ± 0.5 | 48.3 ± 0.6
C=[O+]C.O=C=CCc1ccncc1 | C=O.C[O+]=C=CCc1ccncc1 | 11.7 ± 0.9 | 51.3 ± 0.9
C=[O+]C.O=C=CCF | C=O.C[O+]=C=CCF | 17.5 ± 0.6 | 55.0 ± 0.7
CC(=C=O)C(C)C.[Br-] | CBr.CC(C)C#C[O-] | 49.4 ± 0.7 | 55.1 ± 0.6
CC(=C=O)C(N)=O.[Br-] | CBr.NC([O-])=C=C=O | 47.8 ± 0.6 | 55.8 ± 0.6
O=C=CCCO.[Cl-] | C#C[O-].OCCCl | 44.7 ± 0.5 | 55.9 ± 0.5
C=C(C)/C=[NH+]/C.N | C=C(C)C=N.C[NH3+] | 7.2 ± 0.5 | 81.9 ± 0.5
O=C=CCc1ccc(C(F)(F)F)cc1.[C-]#N | C#C[O-].N#CCc1ccc(C(F)(F)F)cc1 | 3.1 ± 1.1 | 83.3 ± 1.1
CCC(C)=C=O.O=P([O-])(O)O | CC#C[O-].CCOP(=O)(O)O | 47.4 ± 0.8 | 90.6 ± 0.8